Computed reactions, easiest found (electronic energies, gas phase; reactants and products apart; closed-shell steps only; machine-learned potential)

From C[C@H]1OC(O)=N[C@@H]1CC=O

| product | barrier (kcal/mol) | reaction energy (kcal/mol) |
|---|---|---|
| C[C@H]1OC(=O)N[C@@H]1CC=O | 44.2 ± 0.7 | -14.9 ± 0.7 |
| C[C@@H](O)[C@@H](CC=O)N=C=O | 55.8 ± 0.7 | 3.4 ± 0.7 |
| C=CO.Cc1cnc(O)o1 | 57.3 ± 0.7 | 26.3 ± 0.7 |
| CC/C(CC=O)=N\C(=O)O | 63.1 ± 0.8 | -2.9 ± 0.7 |
| C=CC(CC=O)N=C(O)O | 63.8 ± 0.7 | 16.6 ± 0.7 |
| CC(/C=N\C(=O)O)CC=O | 64.1 ± 0.7 | 1.2 ± 0.7 |
| C[C@H]1OC(O)=N[C@@H]1/C=C\O | 72.7 ± 0.7 | 5.6 ± 0.7 |

From CC[C@]1(C)C[Si@@H](C)CN1

| product | barrier (kcal/mol) | reaction energy (kcal/mol) |
|---|---|---|
| C=[SiH]CNC(C)(C)CC | 90.5 ± 0.6 | 46.7 ± 0.6 |
| C.CCC1=NC[SiH](C)C1 | 93.4 ± 2.1 | 9.6 ± 0.6 |
| CC.CC1=NC[SiH](C)C1 | 100.3 ± 0.6 | 11.8 ± 0.6 |

From C#CCCC#N.FC1=C[C@H]2N[C@@H]12

| product | barrier (kcal/mol) | reaction energy (kcal/mol) |
|---|---|---|
| N#CCC=C=C[C@@]1(F)C[C@H]2N[C@H]21 | 36.1 ± 0.8 | -41.9 ± 0.8 |
| C#CCCC(=N)C1(F)C=[C-][NH+]=C1 | 71.1 ± 1.0 | -0.5 ± 0.8 |